Calculated barriers (gas phase, no zero-point energy; closed-shell steps only; from a machine-learned potential)

C1=C2C[C@H](C1=[S:4])[C@H:2]([OH:1])[O:3]2>>C1=C([SH:4])C([CH:2]=[O:1])CC1=[O:3]
broken O1–H5, C2–O3; formed S4–H5
activation energy 1 ± 1 kcal/mol

---

CN(C)[C:1](C(=O)Cl)([CH3:2])[F:3]>>CN(C)[C:1](C(=O)Cl)=[CH2:2].[FH:3]
broken C1–F3, C2–H4; formed F3–H4
activation energy 42 ± 1 kcal/mol

---

CO[C:3]1(C(=S)N=O)/C(=N/[CH3:1])[CH2:2]1>>CO/[C:3](C(=S)N=O)=C(\N=[CH2:1])[CH3:2]
broken C1–H4, C2–C3; formed C2–H4
activation energy 45 ± 2 kcal/mol

C/N=C1\C[C:1]1(C(N=O)=[S:4])[O:2][CH3:3]>>C/N=C1\C\[C:1]1=C(/N=O)[SH:4].[O:2]=[CH2:3]
broken C1–O2, C3–H5; formed S4–H5
activation energy 45 ± 1 kcal/mol

---

C1=[C:2]=C([SH:1])CCO1>>C1=[CH:2]C(=[S:1])CCO1
broken S1–H3; formed C2–H3
activation energy 21 ± 1 kcal/mol

SC1=C=[CH:1][O:2][CH2:3][CH2:4]1>>SC(C#[CH:1])=[CH2:4].[O:2]=[CH2:3]
broken C1–O2, C3–C4
activation energy 40 ± 1 kcal/mol

C1=C([SH:1])CC[O:3][CH:2]=1>>C(C(CC[OH:3])=[S:1])#[CH:2]
broken S1–H4, C2–O3; formed O3–H4
activation energy 46 ± 1 kcal/mol

S[C:1]1=C=[CH:2][O:3][CH2:4]C1>>S[CH:1](C#[CH:2])C[CH:4]=[O:3]
broken C2–O3, C4–H5; formed C1–H5
activation energy 54 ± 1 kcal/mol

---

C=[C:3](CC)[S:2]/C(N)=C\N=[CH2:1]>>C=[C:3](CC)[CH2:1]/N=C\C(N)=[S:2]
broken S2–C3; formed C1–C3
activation energy 35 ± 2 kcal/mol

C=C(CC)S/[C:2](N)=C\N=[CH2:1]>>C=C(CC)S[C:2]1(N)C=N[CH2:1]1
formed C1–C2
activation energy 36 ± 1 kcal/mol

CCC([S:3]/C(=C\N=[CH2:1])[NH2:2])=[CH2:4]>>CC[C-]([S+:3]1C(=[NH:2])C=N[CH2:1]1)[CH3:4]
broken N2–H5; formed C1–S3, C4–H5
activation energy 49 ± 1 kcal/mol

C=N/C=[C:1](/[NH2:2])[S:3]C(CC)=[CH2:4]>>C=NC=[C:1]=[NH:2].CCC(=[S:3])[CH3:4]
broken C1–S3, N2–H5; formed C4–H5
activation energy 56 ± 1 kcal/mol

C=N/[CH:1]=[C:2](/N)SC(=[CH2:3])[CH2:4]C>>C=N[CH2:1][C:2]1(N)S/C(=[CH:4]/C)[CH2:3]1
broken C4–H5; formed C1–H5, C2–C3
activation energy 59 ± 1 kcal/mol

C=C(S/[C:2](N)=C\N=[CH2:1])[CH2:3]C>>C=C1S[C@@H:2](N)C=N[CH2:1][C@@H:3]1C
broken C3–H4; formed C1–C3, C2–H4
activation energy 68 ± 1 kcal/mol

---

C[C@@]1(C(=S)Br)CC[CH2:1][C@H:2]1[Cl:3]>>CC1(C(=S)Br)CC[CH:1]=[CH:2]1.[ClH:3]
broken C1–H4, C2–Cl3; formed Cl3–H4
activation energy 59 ± 1 kcal/mol

C[C@@:1]1(C(Br)=[S:2])CC[CH2:3][C@H:4]1Cl>>C/[C:1](CC/[CH:3]=[CH:4]\Cl)=C(\Br)[SH:2]
broken C1–C4, C3–H5; formed S2–H5
activation energy 60 ± 1 kcal/mol

C[C@@:1]1([C:2](=S)Br)CCC[C@H:3]1Cl>>C[C:1]1=[C:3](Cl)CCC1.S=[CH:2]Br
broken C1–C2, C3–H4; formed C2–H4
activation energy 65 ± 2 kcal/mol

C[C@@:1]1([C:2](=S)Br)CCC[C@H:3]1[Cl:4]>>C[C@:1]1([Cl:4])CCC[C@@H:3]1[C:2](=S)Br
broken C1–C2, C3–Cl4; formed C1–Cl4, C2–C3
activation energy 67 ± 1 kcal/mol

C[C@@]1(C(=S)Br)CC[CH2:1][C@H:2]1[Cl:3]>>C[C@@]1(C(=S)Br)CC[C@@H:1]([Cl:3])[CH2:2]1
broken C1–H4, C2–Cl3; formed C1–Cl3, C2–H4
activation energy 69 ± 1 kcal/mol

---

C=C(C[NH2:1])C[C:2](C)=[C:3](C)C>>C=C1C[NH:1][C:2](C)([CH:3](C)C)C1
broken N1–H4; formed N1–C2, C3–H4
activation energy 65 ± 1 kcal/mol

C[C:4](C)=C(C[C:2](CN)=[CH2:1])[CH3:3]>>C[C:4]1(C)C(=[CH2:3])C[CH:2](CN)[CH2:1]1
broken C3–H5; formed C1–C4, C2–H5
activation energy 68 ± 2 kcal/mol

---

CC(=O)CCC[C:1](C)([NH2:2])[SH:3]>>CC(=O)CCC[C:1](C)=[NH:2].[SH2:3]
broken C1–S3, N2–H4; formed S3–H4
activation energy 37 ± 1 kcal/mol

CC(=O)CCC[C:1](N)([CH3:2])[SH:3]>>CC(=O)CCC[C:1](N)=[CH2:2].[SH2:3]
broken C1–S3, C2–H4; formed S3–H4
activation energy 40 ± 1 kcal/mol

CC(=O)CC[CH2:1][C:2](C)(N)[SH:3]>>CC(=O)CC[CH3:1].C[C:2](N)=[S:3]
broken C1–C2, S3–H4; formed C1–H4
activation energy 75 ± 1 kcal/mol

---

C=CP(C)C(=[O:1])[O:2][CH2:3][CH3:4]>>C=CP(C)C([OH:1])=[O:2].[CH2:3]=[CH2:4]
broken O2–C3, C4–H5; formed O1–H5
activation energy 54 ± 1 kcal/mol

CCO[C:3](=O)[P:2](C)C=[CH2:1]>>CCO[C:3](=O)[CH2:1]/C=[P:2]\C
broken P2–C3; formed C1–C3
activation energy 82 ± 2 kcal/mol

CCOC([P:3](C)[CH:2]=[CH2:1])=[O:4]>>CCO/C(=[P:3]/C)[OH:4].[CH:1]#[CH:2]
broken C1–H5, C2–P3; formed O4–H5
activation energy 82 ± 1 kcal/mol

CP(C(=O)O[CH2:3]C)[CH:2]=[CH2:1]>>CP1C(=O)O[CH:3](C)[CH2:1][CH2:2]1
broken C3–H4; formed C1–C3, C2–H4
activation energy 106 ± 1 kcal/mol

C=C[P:1]([CH3:2])[C:3](=O)OCC>>C=C[P:1]=[CH2:2].CCO[CH:3]=O
broken P1–C3, C2–H4; formed C3–H4
activation energy 108 ± 1 kcal/mol

---

CC(CO)C(=[CH2:1])[O:2][CH2:3][SiH2:4]C>>CC(CO)C([CH3:1])=[O:2].C[SiH:4]=[CH2:3]
broken O2–C3, Si4–H5; formed C1–H5
activation energy 57 ± 1 kcal/mol

CC(CO)[C:2](OC[SiH2:3]C)=[CH2:1]>>C[C@@H](CO)[C@H:2]1OC[Si@@H:3](C)[CH2:1]1
broken Si3–H4; formed C1–Si3, C2–H4
activation energy 64 ± 1 kcal/mol

C=C(C(C)CO)[O:1][CH2:2][SiH2:3]C>>C=C(C(C)CO)[O:1][SiH:3](C)[CH3:2]
broken O1–C2, Si3–H4; formed O1–Si3, C2–H4
activation energy 65 ± 1 kcal/mol

C=C(OC[SiH2]C)[CH:1](C)[CH2:2][OH:3]>>C=C(OC[SiH2]C)[C:1](C)=[CH2:2].[OH2:3]
broken C1–H4, C2–O3; formed O3–H4
activation energy 67 ± 1 kcal/mol

C[SiH2]C[O:3][C:2](C(C)CO)=[CH2:1]>>CC(CO)[C:2]#[CH:1].C[SiH2]C[OH:3]
broken C1–H4, C2–O3; formed O3–H4
activation energy 83 ± 1 kcal/mol

C=C(OC[SiH2]C)[CH:1](C)[CH2:2][OH:3]>>C=C(OC[SiH2]C)[CH2:1]C.[CH2:2]=[O:3]
broken C1–C2, O3–H4; formed C1–H4
activation energy 92 ± 1 kcal/mol

---

CP[NH:1][CH:2](C)[OH:3]>>CP[NH2:1].C[CH:2]=[O:3]
broken N1–C2, O3–H4; formed N1–H4
activation energy 44 ± 1 kcal/mol

C[PH:1][NH:2][CH:3](C)[OH:4]>>C[CH:3]=[NH:2].C[PH:1][OH:4]
broken P1–N2, C3–O4; formed P1–O4
activation energy 57 ± 1 kcal/mol

CP[NH:1][CH:2](C)[OH:3]>>CP/[N:1]=[CH:2]/C.[OH2:3]
broken N1–H4, C2–O3; formed O3–H4
activation energy 58 ± 1 kcal/mol

CPN[CH:1]([CH3:2])[OH:3]>>CPN[CH:1]=[CH2:2].[OH2:3]
broken C1–O3, C2–H4; formed O3–H4
activation energy 58 ± 1 kcal/mol

CP[NH:1][CH:2](C)[OH:3]>>CP/[N:1]=[CH:2]\C.[OH2:3]
broken N1–H4, C2–O3; formed O3–H4
activation energy 59 ± 1 kcal/mol

CPN[CH:1]([CH3:2])[OH:3]>>CPN[CH:1]=[O:3].[CH4:2]
broken C1–C2, O3–H4; formed C2–H4
activation energy 80 ± 1 kcal/mol

---

CC(Cl)C/C(=C(\Cl)C=[CH2:1])[CH3:2]>>CC(Cl)CC(/C(Cl)=C\[CH3:1])=[CH2:2]
broken C2–H3; formed C1–H3
activation energy 41 ± 1 kcal/mol

CC(Cl)C/[C:2](C)=C(\Cl)C=[CH2:1]>>C[C@@H](Cl)C[C@:2]1(C)C(Cl)=C[CH2:1]1
formed C1–C2
activation energy 46 ± 1 kcal/mol

C=C/C(Cl)=C(\C)C[CH:1]([CH3:2])[Cl:3]>>C=C/C(Cl)=C(\C)C[CH:1]=[CH2:2].[ClH:3]
broken C1–Cl3, C2–H4; formed Cl3–H4
activation energy 57 ± 1 kcal/mol

C/C(=C(/Cl)C=[CH2:1])[CH2:2]C(C)Cl>>CC(/C(Cl)=C\[CH3:1])=[CH:2]\C(C)Cl
broken C2–H3; formed C1–H3
activation energy 73 ± 1 kcal/mol

C=[CH:1]/[C:2](=C(\C)CC(C)Cl)[Cl:3]>>C=[C:1]=[C:2]=C(C)CC(C)Cl.[ClH:3]
broken C1–H4, C2–Cl3; formed Cl3–H4
activation energy 75 ± 1 kcal/mol

C/[C:2](C[CH:3](C)Cl)=C(/Cl)C=[CH2:1]>>C[C@:2]1(/C(Cl)=C/[CH3:1])C[C@@:3]1(C)Cl
broken C3–H4; formed C1–H4, C2–C3
activation energy 92 ± 1 kcal/mol